Calculated reactions (gas phase, no zero-point energy; closed-shell steps only)

C[C@H]1CNO[C@]1(S)CCl
  CC(CNO)C(=S)CCl   Ea = 36.2 ± 0.6 kcal/mol

CC(C)N(C)C(C)(C)SCF
  CC(C)N(C)C(C)C.FC=S   Ea = 91.9 ± 1.0 kcal/mol
  C.C=C(SCF)N(C)C(C)C   Ea = 95.5 ± 0.8 kcal/mol  (loss of methane)

C#COC(O)(Cl)OC
  C=C=O.COC(=O)Cl   Ea = 15.4 ± 0.6 kcal/mol  (loss of ketene)
  C#COC(=O)OC.Cl   Ea = 19.3 ± 0.6 kcal/mol  (loss of hydrogen chloride)
  C#CO.COC(=O)Cl   Ea = 30.0 ± 0.6 kcal/mol
  C#COC(=O)Cl.CO   Ea = 44.4 ± 0.6 kcal/mol  (loss of methanol)

CCN=C=C(C)C(C)=O
  C=C.CC(=O)C(C)C#N   Ea = 44.0 ± 0.6 kcal/mol  (loss of ethylene)
  C/C=N\[C]/C(C)=C(/C)O   Ea = 51.6 ± 0.6 kcal/mol  ([1,6] hydrogen shift)
  CC/N=C/C1(C)CC1=O   Ea = 63.3 ± 2.1 kcal/mol
  C=C(O)C(C)=C=NCC   Ea = 67.0 ± 0.6 kcal/mol  ([1,3] hydrogen shift)
  C=C(/C=N/CC)C(C)=O   Ea = 74.1 ± 0.6 kcal/mol  ([1,3] hydrogen shift)
  C/C=N\C=C(\C)C(C)=O   Ea = 80.6 ± 0.7 kcal/mol  ([1,3] hydrogen shift)

C=C(F)C(=C)N(C)C
  C=C(F)[C-](C)[N+](=C)C   Ea = 74.6 ± 2.1 kcal/mol  ([1,4] hydrogen shift)
  C#CC(=C)N(C)C.F   Ea = 77.2 ± 0.6 kcal/mol  (loss of hydrogen fluoride)
  CN(C)C1=CC1(C)F   Ea = 82.0 ± 2.1 kcal/mol
  C=C1CC1(F)N(C)C   Ea = 84.5 ± 0.6 kcal/mol

C=C[C@]1(O)C=C(C)O[Si@@H]1N
  CC1=C[C@@]2(O)CCN[Si@H]2O1   Ea = 82.1 ± 0.7 kcal/mol

CCC1N=NC1(C)C
  CC/C=N/N=C(C)C   Ea = 36.0 ± 0.6 kcal/mol  (ring opening)
  CCC=C(C)C.N#N   Ea = 36.1 ± 2.1 kcal/mol  (retro-[2+2] cycloaddition)
  CC/C=N\N=C(C)C   Ea = 41.6 ± 0.6 kcal/mol  (ring opening)
  C=C.CC1(C)C=NN1   Ea = 62.7 ± 0.6 kcal/mol  (loss of ethylene)

FOOCC1=CC1
  C=C=CC[O+]=O.[F-]   Ea = 41.9 ± 0.9 kcal/mol  (loss of fluoride)